O=CCCF with 9 partners: lowest computed barriers found (gas phase, electronic energies; relative to separate molecules; from a machine-learned potential, ±0.5 kcal/mol)

| partner | products | barrier (kcal/mol) | reaction energy (kcal/mol) |
|---|---|---|---|
| hydroxyborane | BOC(O)CCF | 15.9 | -11.3 |
| 2-methoxybutadiene | COC1=CCOC(CCF)C1 | 23.4 | -26.9 |
| phosphaethene | CPO/C=C/CF | 24.6 | -26.3 |
| furan | FCC[C@@H]1O[C@@H]2C=C[C@H]1O2 | 25.1 | 2.4 |
| 1,3-butadiene | FCCC1CC=CCO1 | 26.0 | -26.3 |
| hydrazine | NNC(O)CCF | 26.7 | -17.3 |
| pyrrole | FCC[C@@H]1O[C@@H]2C=C[C@H]1N2 | 27.0 | 11.2 |
| hydrogen fluoride | OC(F)CCF | 33.0 | -13.1 |
| hydroxylamine | NOC(O)CCF | 33.7 | -17.0 |